Reactions found by calculation (gas phase, no zero-point energy; products apart; machine-learned potential, ±2 kJ/mol)

reactant: CSC=[C:1]=CN=[O:2]
product: CS/C=[C:1]1/C=N[O:2]1
bonds: formed C1–O2
barrier: 116 kJ/mol
reaction energy: -59 kJ/mol

reactant: CS[CH:1]=C=C[N:2]=O
product: C[S+]=[C:1]=C=C[NH:2][O-]
bonds: broken C1–H3; formed N2–H3
barrier: 214 kJ/mol
reaction energy: -20 kJ/mol

reactant: O=N[CH:4]=C=[CH:3][S:2][CH3:1]
product: O=N[CH2:4]C#[CH:3].[CH2:1]=[S:2]
bonds: broken C1–H5, S2–C3; formed C4–H5
barrier: 218 kJ/mol
reaction energy: 142 kJ/mol

reactant: CSC=C=[CH:1]N=[O:2]
product: CSC=C=[C:1]=N[OH:2]
bonds: broken C1–H3; formed O2–H3
barrier: 247 kJ/mol
reaction energy: -14 kJ/mol